Easiest reactions found, calculated (gas phase, electronic energies; machine-learned potential)

Reactions of S=C1CC2ON=C2O1

| product | barrier (kcal/mol) | reaction energy (kcal/mol) |
|---|---|---|
| N#COC(=S)CC=O | 21.2 ± 2.1 | -50.5 ± 0.6 |
| O=NC1=CCC(=S)O1 | 26.4 ± 0.6 | -17.9 ± 0.6 |
| O/N=C1\C=CC(=S)O1 | 61.2 ± 0.6 | -43.2 ± 0.6 |
| SC1=CC2ON=C2O1 | 64.6 ± 0.6 | +12.2 ± 0.6 |